Easiest reactions found, calculated (gas phase, no zero-point energy; reactants and products apart)

COCC1CC[C+]1[Si](C)(C)C
1. C[OH+]CC1CC=C1[Si](C)(C)C; barrier 2.5 ± 0.8 kcal/mol, energy change -8.8 ± 0.8 kcal/mol  ([1,5] hydrogen shift)
C#CCC(F)([SiH3])COCC
1. C#CCC(COCC)[SiH2]F; barrier 41.2 ± 0.7 kcal/mol, energy change -54.1 ± 0.7 kcal/mol
2. C#C/C=C(/[SiH3])COCC.F; barrier 52.8 ± 0.7 kcal/mol, energy change 5.4 ± 0.7 kcal/mol  (loss of hydrogen fluoride)
3. C#CCC(F)([SiH3])CO.C=C; barrier 73.5 ± 0.7 kcal/mol, energy change 19.1 ± 0.7 kcal/mol  (loss of ethylene)
4. CCOCC(F)([SiH3])C1C=C1; barrier 78.0 ± 0.7 kcal/mol, energy change 19.5 ± 0.7 kcal/mol
CC#CC1=CC(=O)C=CC1=O.CN
1. CC#C[C@H]1C(=O)C=CC(=O)[C@@H]1NC; barrier 37.9 ± 0.9 kcal/mol, energy change -9.5 ± 0.9 kcal/mol  (addition)
2. CC#CC1=C(O)C=CC(=O)C1NC; barrier 53.3 ± 1.0 kcal/mol, energy change -10.3 ± 0.9 kcal/mol  (addition)
3. CC#CC1=CC(=O)C(NC)C=C1O; barrier 55.8 ± 1.0 kcal/mol, energy change -7.0 ± 0.9 kcal/mol  (addition)
4. CN.Cc1cc2c(o1)=C=CC(=O)C=2; barrier 86.2 ± 0.9 kcal/mol, energy change 27.4 ± 2.2 kcal/mol
C/C=C(\O)Br.N#CN=C=O
1. CC(C(=O)Br)/C(O)=N\C#N; barrier 10.8 ± 0.7 kcal/mol, energy change -30.8 ± 0.7 kcal/mol  (addition)
2. CC(C(=O)Br)C(=O)NC#N; barrier 13.4 ± 0.7 kcal/mol, energy change -35.4 ± 0.7 kcal/mol  (addition)
3. CC(C(=N)N=C=O)C(=O)Br; barrier 15.6 ± 0.7 kcal/mol, energy change -37.8 ± 0.7 kcal/mol  (addition)
4. C[C@H]1C(=O)N=C=N[C@]1(O)Br; barrier 17.4 ± 0.7 kcal/mol, energy change 3.1 ± 0.7 kcal/mol  ([4+2] cycloaddition)
5. C/C=C(/Br)OC(=O)NC#N; barrier 31.6 ± 0.7 kcal/mol, energy change -17.8 ± 0.7 kcal/mol  (addition)
6. C=CC(O)(Br)C(=N)N=C=O; barrier 37.8 ± 0.7 kcal/mol, energy change -19.1 ± 0.7 kcal/mol  (addition)
7. C=CC(O)(Br)/C(O)=N\C#N; barrier 46.2 ± 0.7 kcal/mol, energy change -7.9 ± 0.7 kcal/mol  (addition)
CN1OCCOC1Cl
1. CN(C=O)OCCCl; barrier 52.8 ± 0.6 kcal/mol, energy change -10.5 ± 0.6 kcal/mol
2. C=NC(Cl)OCCO; barrier 60.8 ± 0.6 kcal/mol, energy change -20.9 ± 0.6 kcal/mol
3. C=CON(C)C(O)Cl; barrier 82.8 ± 0.6 kcal/mol, energy change 4.0 ± 0.6 kcal/mol
O=C1C=CC(=O)C(C2CO2)=C1.c1c[nH]cn1
1. O=C1C([C@@H]2CO2)=CC(=O)[C@@H]2[C@H]1[C@@H]1C=N[C@H]2N1; barrier 24.0 ± 1.1 kcal/mol, energy change -1.0 ± 1.1 kcal/mol  ([4+2] cycloaddition)
2. O=C1C=CC(=O)[C@]([C@H]2C=NC=N2)([C@@H]2CO2)C1; barrier 49.1 ± 1.1 kcal/mol, energy change -1.8 ± 1.1 kcal/mol  (addition)
3. O=C1C=CC(=O)[C@](C2N=CC=N2)([C@@H]2CO2)C1; barrier 51.2 ± 1.1 kcal/mol, energy change -2.5 ± 1.1 kcal/mol  (addition)
O=C1C=CC(=O)C(CO)=C1.O=[O+][O-]
1. O=C1C(CO)=CC(=O)[C@H]2OOO[C@@H]12; barrier 5.8 ± 0.6 kcal/mol, energy change -42.0 ± 0.6 kcal/mol  ([3+2] cycloaddition)
2. O=C1C=CC(=O)[C@]2(CO)OOO[C@H]12; barrier 5.9 ± 0.5 kcal/mol, energy change -43.2 ± 0.6 kcal/mol  ([3+2] cycloaddition)
3. O=C1C=CC2(OOOO2)C(CO)=C1; barrier 25.6 ± 0.5 kcal/mol, energy change 13.4 ± 0.6 kcal/mol  ([3+2] cycloaddition)
NC(Oc1ccccc1)C(=O)O
1. N[C@H](C(=O)O)[C@H]1C=CC=CC1=O; barrier 48.6 ± 2.5 kcal/mol, energy change 10.2 ± 0.8 kcal/mol  (shift of a group)
2. N=CC(=O)O.Oc1ccccc1; barrier 52.0 ± 2.2 kcal/mol, energy change 14.0 ± 0.8 kcal/mol
3. N[C@H]1OC2=C[C@@H]3C=C[C@H]2[C@@]1(O)O3; barrier 76.5 ± 0.9 kcal/mol, energy change 69.0 ± 0.9 kcal/mol
4. NCOc1ccccc1.O=C=O; barrier 76.8 ± 0.8 kcal/mol, energy change -7.6 ± 0.8 kcal/mol  (loss of carbon dioxide)
5. NC(=C=O)Oc1ccccc1.O; barrier 83.3 ± 0.8 kcal/mol, energy change 48.2 ± 0.8 kcal/mol  (loss of water)